Calculated reactions, lowest barriers found (gas phase, no zero-point energy; products apart; closed-shell steps only)

{"reactant": "O=C1CSP2CCN1O2", "reactions_kcal_mol": [{"product": "C=CNC(=O)CSP=O", "barrier": 57.3, "reaction_energy": -30.9, "error": 0.7}, {"product": "O=C1CSP(O)CC=N1", "barrier": 57.5, "reaction_energy": -25.8, "error": 2.1}, {"product": "Oc1csp2on1CC2", "barrier": 67.8, "reaction_energy": 55.4, "error": 0.6, "type": "[1,3] hydrogen shift"}, {"product": "C1CP2ON=C(CS2)O1", "barrier": 76.0, "reaction_energy": 40.9, "error": 0.7, "type": "[1,3] shift of a group"}, {"product": "O=C=CSP1CCNO1", "barrier": 94.8, "reaction_energy": 28.7, "error": 0.6}]}


{"reactant": "COC[C@]1(O)N=N[C@H]1O", "reactions_kcal_mol": [{"product": "COC/C(O)=C/O.N#N", "barrier": 33.0, "reaction_energy": -55.6, "error": 2.1, "type": "retro-[2+2] cycloaddition"}, {"product": "COC/C(O)=N\\N=C/O", "barrier": 37.7, "reaction_energy": -27.3, "error": 0.7, "type": "ring opening"}]}


{"reactant": "C/N=N/C(=C=N)C(C)O", "reactions_kcal_mol": [{"product": "CN/N=C(\\C#N)C(C)O", "barrier": 24.0, "reaction_energy": -24.6, "error": 0.7, "type": "[1,5] hydrogen shift"}, {"product": "CC=O.CNN=C=C=N", "barrier": 40.7, "reaction_energy": 34.2, "error": 0.7, "type": "loss of acetaldehyde"}, {"product": "C/N=N/C#CN.CC=O", "barrier": 50.7, "reaction_energy": 35.6, "error": 0.6, "type": "loss of acetaldehyde"}, {"product": "CN/N=C1/C(=N)OC1C", "barrier": 52.5, "reaction_energy": -7.7, "error": 0.6}, {"product": "C/N=N/[C@]1([C@@H](C)O)C=N1", "barrier": 64.6, "reaction_energy": 15.9, "error": 0.6}, {"product": "C/N=N/[C@H]1C(=N)O[C@@H]1C", "barrier": 74.4, "reaction_energy": -8.7, "error": 0.6}, {"product": "C/N=N/C1=C(N)OC1C", "barrier": 76.0, "reaction_energy": -1.1, "error": 0.6}]}


{"reactant": "O=NC1=COCO1", "reactions_kcal_mol": [{"product": "C1OC2=NOC2O1", "barrier": 36.2, "reaction_energy": 19.3, "error": 0.5, "type": "ring closure (ring of 4)"}, {"product": "O=CC1=NOCO1", "barrier": 38.7, "reaction_energy": -27.7, "error": 0.5, "type": "[1,5] shift of a group"}, {"product": "O=CC1(N=O)CO1", "barrier": 47.1, "reaction_energy": 11.4, "error": 2.1, "type": "[1,3] shift of a group"}, {"product": "O=NC(=O)C1CO1", "barrier": 56.6, "reaction_energy": 10.1, "error": 2.1, "type": "[1,3] shift of a group"}, {"product": "O=NC1[C]OCO1", "barrier": 70.8, "reaction_energy": 41.0, "error": 0.5, "type": "[1,2] hydrogen shift"}, {"product": "O=COCC#[N+][O-]", "barrier": 71.0, "reaction_energy": -19.6, "error": 0.5}]}